Isomers, calculated energies in kJ/mol (gas phase, electronic energies; best shapes found; from a machine-learned potential, ±2 kJ/mol)

C=C/C=C/CC#N  0
C=C/C=C\CC#N  8
N#CCC1C=CC1  46
N=C=CC1C=CC1  159